Calculated reactions, lowest barriers found (gas phase, electronic energies; relative to separate molecules; products apart, ions in contact; closed-shell steps only)

{"reactant": "CCP(S)CC", "reactions_kj_mol": [{"product": "CC.CCP=S", "reaction_energy": 79, "barrier": 262, "error": 2, "type": "loss of ethane"}, {"product": "C/C=P/CC.S", "reaction_energy": 157, "barrier": 293, "error": 2, "type": "loss of hydrogen sulfide"}, {"product": "C/C=P\\CC.S", "reaction_energy": 159, "barrier": 295, "error": 2, "type": "loss of hydrogen sulfide"}, {"product": "CCP(C)CS", "reaction_energy": 53, "barrier": 370, "error": 2}]}

---

{"reactant": "NC(C(=O)O)c1ccc(F)cc1", "reactions_kj_mol": [{"product": "NCc1ccc(F)cc1.O=C=O", "reaction_energy": -19, "barrier": 324, "error": 4, "type": "loss of carbon dioxide"}, {"product": "NC(=C=O)c1ccc(F)cc1.O", "reaction_energy": 160, "barrier": 348, "error": 4, "type": "loss of water"}, {"product": "NC1=C(O)O[C@H]2C=C(F)C=C[C@H]12", "reaction_energy": 245, "barrier": 423, "error": 9}, {"product": "O=C(O)[C@H]1N[C@@H]2CC(F)=CC=C12", "reaction_energy": 198, "barrier": 454, "error": 4}]}

---

{"reactant": "CBC.O=C1C=CC(=O)C(OC(F)(F)F)=C1", "reactions_kj_mol": [{"product": "CB(C)C1CC(=O)C(OC(F)(F)F)=CC1=O", "reaction_energy": -128, "barrier": 27, "error": 5, "type": "addition"}]}

---

{"reactant": "O=C1C=CC(=O)C(S)=C1.c1c[nH]cn1", "reactions_kj_mol": [{"product": "O=C1C=CC(=O)C([S-])=C1.c1c[nH+]c[nH]1", "reaction_energy": 25, "barrier": 28, "error": 4, "type": "hydrogen transfer between molecules"}, {"product": "O=C1C[C@H]([C@H]2C=NC=N2)C(=O)C=C1S", "reaction_energy": -22, "barrier": 195, "error": 4, "type": "addition"}, {"product": "O=C1C[C@H]([C@@H]2C=NC=N2)C(=O)C=C1S", "reaction_energy": -22, "barrier": 199, "error": 4, "type": "addition"}, {"product": "O=C1C=CC(=O)[C@H](S)[C@H]1[C@H]1C=NC=N1", "reaction_energy": 9, "barrier": 220, "error": 4, "type": "addition"}, {"product": "O=C1C=C(S)C(=O)C(n2ccnc2)C1", "reaction_energy": -53, "barrier": 290, "error": 4, "type": "addition"}]}

---

{"reactant": "COC(=O)NC(C(=O)O)N(C)C", "reactions_kj_mol": [{"product": "CO/C([O-])=N/C(C(=O)O)[NH+](C)C", "reaction_energy": 119, "barrier": 195, "error": 4, "type": "[1,3] hydrogen shift"}, {"product": "COC1=NC(N(C)C)C(O)(O)O1", "reaction_energy": 94, "barrier": 220, "error": 4}, {"product": "CO/C(O)=N\\C(C(=O)O)N(C)C", "reaction_energy": 98, "barrier": 228, "error": 4, "type": "[1,3] hydrogen shift"}]}

---

{"reactant": "Br.C#CC1=CC(=O)C=CC1=O", "reactions_kj_mol": [{"product": "C#CC1=CC(=O)C=CC1(O)Br", "reaction_energy": -34, "barrier": 79, "error": 3, "type": "addition"}, {"product": "C#CC1=CC(=O)CC(Br)C1=O", "reaction_energy": -58, "barrier": 175, "error": 3, "type": "addition"}]}

---

{"reactant": "Br[C@H]1NN[C@H]2C[C@@H]12", "reactions_kj_mol": [{"product": "Br.C1=NN[C@H]2C[C@@H]12", "reaction_energy": 21, "barrier": 47, "error": 2, "type": "loss of hydrogen bromide"}, {"product": "Br[C-]1N[NH2+][C@H]2C[C@@H]12", "reaction_energy": 291, "barrier": 324, "error": 2, "type": "hydrogen shift"}]}

---

{"reactant": "N#CC#CSN1CC(Cl)O1", "reactions_kj_mol": [{"product": "C=NSC#CC#N.O=CCl", "reaction_energy": -132, "barrier": 107, "error": 9, "type": "retro-[2+2] cycloaddition"}, {"product": "ClC1C=NO1.N#CC=C=S", "reaction_energy": -11, "barrier": 141, "error": 3}]}